Calculated reaction energies (electronic energies, gas phase; products apart; closed-shell steps only; from a machine-learned potential, ±0.016 eV)

reaction, reaction energy (eV)
C#CCC(=C)CCCC>>C#CCCCC.C=C=C  1.56